Lowest calculated barriers found (electronic energies, gas phase; closed-shell steps only; ±0.05 eV)

Nc1ccc([C@H]2C(=O)NC(=O)[C@H]2S)cc1
* Nc1ccc(CC(S)C(=O)N=C=O)cc1, reaction energy +0.73 eV; barrier 4.69 eV